Isomers, calculated energies in kcal/mol (gas phase, electronic energies; best shapes found; ±0.5 kcal/mol)

COC(N)(Br)CO  0.0
CO[C@@H](N)[C@@H](O)Br  2.7
C[NH2+]C([O-])(Br)CO  5.8